Calculated relative energies of isomers, kcal/mol (gas phase, electronic energies; best shapes found; ±0.6 kcal/mol)

CCC1CCNC1=O  0.0
O[C@@]12CC[C@@H]1CCN2  29.9
NCCC1CCC1=O  34.0
NCCCCC=C=O  38.9
NCCC1(C=O)CC1  40.5
NCCC1=C(O)CC1  48.7

O=C(Cl)C(F)=S  0.0
O=C1SC1(F)Cl  13.8
O=C=C(F)SCl  19.9
FC1(Cl)OC1=S  26.4
F[C@@]12O[C@]1(Cl)S2  71.6

CC1=NC(C)(O)CCO1  0.0
CC(=N)OCCC(C)=O  6.7
CCO/C(C)=N\C(C)=O  7.6
C=C1NC(C)(O)CCO1  14.9
C/C=N/C(C)(O)CC=O  17.1

CC(C#N)CC#CCN  0.0
C#C/N=C(/CN)C(=C)C  25.9
C=C=C(CN)N=C=CC  31.4
C=C=C1C[NH2+]/C(=C/C)[N-]1  44.4